Isomers by computed energy, kcal/mol (electronic energies, gas phase; best shapes found)

Oc1cc[nH]n1  0
O=C1CC=NN1  3 ± 1
Oc1ccn[nH]1  4 ± 1
N=C=CC(=N)O  15 ± 1
[O-]C1=CC=N[NH2+]1  27 ± 1
OC1C=CN=N1  35 ± 1
[OH2+]c1cc[n-]n1  73 ± 1

---

N=CNSSCNC=O  0
NC1NSSCN1C=O  1 ± 1
N=CN(C=O)CSSN  2 ± 1
N=CNSSC/N=C/O  13 ± 1
NC(N=S)N(C=O)CS  40 ± 2
C=[N+]1[C@H](N)NSS[C@@H]1[O-]  48 ± 1

---

c1ccc(Oc2ccn[nH]2)cc1  0
N=C=CC(=N)Oc1ccccc1  14 ± 1
c1ccc([OH+]c2ccn[n-]2)cc1  66 ± 1

---

CC(=S)/N=C(\C)CC=O  0
C=C1CCON1C(C)=S  34 ± 1
CC1SCC2=CCON21  35 ± 1
C=C(S)N1OCCC1=C  52 ± 1
C=C([S-])[N+]1=C(C)CCO1  59 ± 1